Calculated reaction path (gas phase, no zero-point energy; machine-learned potential, ±0.6 kcal/mol)

C=C(O)C(=O)CNO → O=C1CC1(O)CNO

Reactant (Å):
C 2.26 -0.24 0.13
C 1.39 0.73 -0.19
O 1.79 1.89 -0.75
C -0.07 0.65 0.03
O -0.76 1.60 -0.31
C -0.71 -0.55 0.72
N -2.11 -0.69 0.41
O -2.18 -1.02 -0.99
H 1.91 -1.16 0.57
H 3.31 -0.12 -0.04
H 0.98 2.40 -0.89
H -0.20 -1.47 0.47
H -0.61 -0.39 1.80
H -2.53 0.23 0.45
H -2.69 -1.83 -0.99

Transition state (Å), 41.8 kcal/mol above it:
C 2.07 -0.17 0.30
C 1.34 0.48 -0.73
O 1.63 1.34 -1.55
C 0.21 0.50 0.16
O -0.31 1.71 0.40
C -0.63 -0.61 0.73
N -1.97 -0.63 0.16
O -1.82 -0.74 -1.26
H 1.80 -1.15 0.67
H 3.01 0.26 0.63
H 0.10 2.31 -0.25
H -0.17 -1.58 0.54
H -0.75 -0.47 1.80
H -2.37 0.30 0.29
H -2.36 -1.51 -1.47

Product (Å), at 33.5 kcal/mol:
C 1.91 -0.06 0.60
C 1.45 0.09 -0.80
O 1.74 0.13 -1.96
C 0.44 0.29 0.25
O 0.05 1.60 0.54
C -0.61 -0.76 0.55
N -1.94 -0.40 0.09
O -1.80 0.14 -1.24
H 2.09 -1.05 1.01
H 2.52 0.74 1.00
H -0.45 1.92 -0.23
H -0.32 -1.71 0.11
H -0.69 -0.89 1.63
H -2.23 0.41 0.63
H -2.37 -0.42 -1.77

Changing bonds at start, saddle and product (Å; atoms numbered as listed): O3–H11 0.97, 2.23, 3.31; C1–C4 2.49, 1.98, 1.55; O5–H11 2.00, 0.97, 0.96